Easiest reactions found, calculated (electronic energies, gas phase; relative to separate molecules; products apart, ions in contact; closed-shell steps only)

C=C=CNCN.CC(C)C(=O)F
  C=C(/C=N/CN)C(O)(F)C(C)C   activation energy 59 ± 4 kJ/mol   ΔE = -107 ± 4 kJ/mol  (addition)
  C=C=CN(CN)C(O)(F)C(C)C   activation energy 151 ± 4 kJ/mol   ΔE = -9 ± 4 kJ/mol  (addition)
  C=C(/C=N/CN)OC(F)C(C)C   activation energy 221 ± 4 kJ/mol   ΔE = -45 ± 4 kJ/mol  (addition)

---

CC1([SiH3])OCCC1=C=NS
  C[C@@]12OCC[C@]1(/C=N\S)[SiH2]2   activation energy 183 ± 3 kJ/mol   ΔE = -5 ± 3 kJ/mol
  C/C([SiH3])=C(\C=N\S)CC=O   activation energy 259 ± 3 kJ/mol   ΔE = -59 ± 3 kJ/mol
  C=C([SiH3])OCCC#CNS   activation energy 265 ± 3 kJ/mol   ΔE = 124 ± 3 kJ/mol
  C=C([SiH3])C(=C=NS)CCO   activation energy 266 ± 3 kJ/mol   ΔE = 23 ± 3 kJ/mol
  C/C([SiH3])=C(\C=N/S)CC=O   activation energy 271 ± 3 kJ/mol   ΔE = -45 ± 3 kJ/mol

---

ClCC1=NN1
  N=C=NCCl   activation energy 128 ± 8 kJ/mol   ΔE = -207 ± 1 kJ/mol
  N#CNCCl   activation energy 155 ± 8 kJ/mol   ΔE = -223 ± 2 kJ/mol
  ClNC1=NC1   activation energy 212 ± 2 kJ/mol   ΔE = 12 ± 1 kJ/mol
  NC1=NC1Cl   activation energy 225 ± 8 kJ/mol   ΔE = -136 ± 1 kJ/mol
  C=C1N=N1.Cl   activation energy 233 ± 9 kJ/mol   ΔE = 58 ± 1 kJ/mol  (loss of hydrogen chloride)

---

CCC1CNN1.CO/N=C(\S)Br
  CCC1C[NH2+]N1.CON=C=S.[Br-]   activation energy 209 ± 4 kJ/mol   ΔE = -45 ± 4 kJ/mol  (loss of bromide)